Computed reactions, easiest found (electronic energies, gas phase; relative to separate molecules; products apart, ions in contact; closed-shell steps only)

# CON1CC1SC

| product | reaction energy (kJ/mol) | barrier (kJ/mol) |
|---|---|---|
| CO.CSC1=NC1 | -55 ± 2 | 270 ± 2 |
| COC1CN1SC | -92 ± 2 | 322 ± 3 |


# C=CC(N)OCl.CSSNC=S

| product | reaction energy (kJ/mol) | barrier (kJ/mol) |
|---|---|---|
| C=C[C@H](N[C@H](S)NSSC)OCl | -24 ± 4 | 132 ± 4 |
| CSS/N=C\SCCC(N)OCl | -75 ± 4 | 158 ± 4 |
| CSS/N=C\S[C@H](C)[C@H](N)OCl | -76 ± 4 | 158 ± 4 |
| CSSN(C=S)CCC(N)OCl | -92 ± 4 | 258 ± 4 |
| CSSN(C=S)[C@H](C)[C@@H](N)OCl | -90 ± 4 | 294 ± 4 |


# O=[N+]([O-])N1CC1C1CCC1

| product | reaction energy (kJ/mol) | barrier (kJ/mol) |
|---|---|---|
| [O-][N+]1=NCC(C2CCC2)O1 | -81 ± 3 | 175 ± 3 |
| C=[N+]=CC1CCC1.O=N[O-] | 106 ± 3 | 183 ± 3 |
| [O-][N+]1=NC(C2CCC2)CO1 | -77 ± 3 | 194 ± 3 |
| C1=NC1C1CCC1.O=NO | 47 ± 3 | 226 ± 3 |
| O=NOC/N=C/C1CCC1 | -110 ± 3 | 227 ± 3 |


# C=C(C)OC1CC1(C)C

| product | reaction energy (kJ/mol) | barrier (kJ/mol) |
|---|---|---|
| C=CC(C)(C)CC(C)=O | -93 ± 2 | 240 ± 2 |
| C=C(C)CCOC(=C)C | -22 ± 2 | 290 ± 2 |
| C=C(C)OC(=C)C(C)C | -27 ± 2 | 302 ± 9 |
| C=C(C)OC(C)C(=C)C | -32 ± 2 | 305 ± 2 |
| CC(=O)CC1CC1(C)C | -74 ± 2 | 340 ± 2 |
| C#CC.CC1(C)CC1O | 146 ± 2 | 359 ± 2 |
| CC1(C)O[C@H]2[C@@H]1C2(C)C | 35 ± 2 | 371 ± 2 |


# CC(=O)NC1CN1F

| product | reaction energy (kJ/mol) | barrier (kJ/mol) |
|---|---|---|
| C=N/C=N/C(C)=O.F | -154 ± 2 | 115 ± 2 |
| C=NC(F)NC(C)=O | -241 ± 2 | 115 ± 3 |
| CC(=N)OC/C=N/F | -15 ± 2 | 188 ± 2 |
| C/C(O)=N\C1CN1F | 47 ± 2 | 197 ± 2 |
| CC(=O)/N=C/C=N.F | -164 ± 2 | 212 ± 9 |
| CC(=O)NC1C=N1.F | -104 ± 2 | 228 ± 2 |
| CC(=O)NC1=NC1.F | -103 ± 2 | 245 ± 3 |


# C=C(C)N1CC1

| product | reaction energy (kJ/mol) | barrier (kJ/mol) |
|---|---|---|
| CC1=NCCC1 | -155 ± 2 | 185 ± 9 |
| C=CN=C(C)C | -80 ± 2 | 211 ± 9 |
| C=CNC(=C)C | -69 ± 2 | 257 ± 2 |
| C=C([CH2-])[NH+]1CC1 | 254 ± 2 | 313 ± 2 |